Calculated reaction path (gas phase, no zero-point energy; ±0.6 kcal/mol)

F[C@H]1OO[C@@H]1Cl → O=CCl.O=CF (retro-[2+2] cycloaddition)

Reactant (Å):
F 0.493 1.570 0.833
C -0.264 0.778 0.032
O 0.154 0.850 -1.314
O 0.750 -0.516 -1.209
C 0.159 -0.670 0.077
Cl -1.173 -1.823 0.094
H -1.309 1.043 0.163
H 0.879 -0.955 0.835

Transition state (Å), 28.2 kcal/mol above it:
F 0.200 1.349 1.189
C -0.206 0.824 -0.007
O 0.557 1.253 -1.050
O 0.391 -0.928 -1.397
C 0.144 -0.657 -0.059
Cl -1.130 -1.791 0.384
H -1.263 1.062 -0.141
H 0.997 -0.837 0.594

Product (Å), at -76.6 kcal/mol:
F 0.056 1.529 0.848
C -0.146 1.867 -0.439
O 0.618 2.531 -1.040
O 0.074 -1.010 -0.816
C 0.197 -1.696 0.140
Cl -1.164 -2.411 0.990
H -1.084 1.439 -0.785
H 1.139 -1.976 0.614

Bond lengths, start to saddle to product (Å; atoms in order): C2-C5 1.51, 1.52, 3.63; O3-O4 1.49, 2.21, 3.59


COS(C)(=O)=O.O=[N+]=O → C=[O+]S(C)(=O)=O.O=[NH+][O-] (hydrogen transfer between molecules)

Reactant (Å):
C 0.970 0.414 2.032
O 0.318 -0.502 1.107
S -0.079 0.034 -0.296
C 1.422 0.065 -1.193
O -0.628 1.347 -0.203
O -0.925 -0.993 -0.848
H 1.986 0.608 1.699
H 0.979 -0.112 2.977
H 0.396 1.333 2.099
H 2.099 0.767 -0.712
H 1.836 -0.939 -1.212
H 1.187 0.411 -2.197
O -3.277 0.373 -0.987
N -3.257 -0.723 -1.213
O -3.314 -1.815 -1.452

Transition state (Å), 35.1 kcal/mol above it:
C 0.262 0.362 1.353
O 0.179 -0.671 0.516
S 0.040 -0.322 -1.167
C 1.677 -0.679 -1.664
O -0.236 1.071 -1.200
O -0.863 -1.300 -1.623
H 0.660 1.296 0.954
H 0.570 0.055 2.350
H -0.900 0.743 1.573
H 2.359 0.009 -1.174
H 1.884 -1.717 -1.420
H 1.689 -0.529 -2.743
O -2.825 1.551 1.875
N -2.306 0.664 1.323
O -2.478 -0.268 0.646

Product (Å), at -3.5 kcal/mol:
C 0.516 0.062 0.987
O 0.382 -0.901 0.214
S -0.160 -0.489 -1.540
C 1.287 -1.087 -2.312
O -0.223 0.921 -1.510
O -1.258 -1.350 -1.684
H 0.480 1.082 0.607
H 0.765 -0.147 2.022
H -2.525 2.034 2.737
H 2.126 -0.467 -2.010
H 1.417 -2.133 -2.050
H 1.089 -0.976 -3.379
O -1.687 0.756 1.554
N -1.690 1.447 2.572
O -0.806 1.511 3.393

Changing bonds at start, saddle and product (Å; atoms numbered as listed): C1-H9 1.08, 1.24, 4.02; H9-N14 5.34, 1.43, 1.03


O=C(O)CNCCl → C=NCC(=O)O.Cl (loss of hydrogen chloride)

Reactant (Å):
N 0.727 0.326 0.426
C -0.597 0.029 -0.066
C -0.655 0.288 -1.545
O 0.304 0.380 -2.262
O -1.921 0.369 -1.985
C 1.025 -0.156 1.707
Cl 0.967 -1.997 1.872
H 1.425 0.091 -0.267
H -0.880 -1.021 0.082
H -1.345 0.641 0.438
H -1.873 0.488 -2.941
H 0.303 0.193 2.438
H 2.034 0.108 1.995

Transition state (Å), 30.8 kcal/mol above it:
N 0.645 -0.012 0.464
C -0.696 -0.049 -0.068
C -0.700 0.435 -1.498
O 0.282 0.739 -2.114
O -1.948 0.459 -1.977
C 0.938 0.230 1.683
Cl 1.814 -2.390 1.466
H 1.353 -0.568 -0.027
H -1.044 -1.085 -0.037
H -1.360 0.560 0.540
H -1.897 0.744 -2.898
H 0.176 0.615 2.346
H 1.950 0.060 2.009

Product (Å), at 12.9 kcal/mol:
N 0.499 -0.227 0.708
C -0.826 -0.069 0.157
C -0.752 0.409 -1.276
O 0.212 0.880 -1.807
O -1.948 0.265 -1.878
C 0.852 0.550 1.643
Cl 2.439 -2.532 -0.070
H 1.623 -1.538 0.193
H -1.339 -1.030 0.172
H -1.439 0.649 0.714
H -1.849 0.614 -2.773
H 0.198 1.327 2.042
H 1.843 0.439 2.067

Bond lengths, start to saddle to product (Å; atoms in order): N1-H8 1.01, 1.03, 1.80; C6-Cl7 1.85, 2.77, 3.87; Cl7-H8 3.02, 2.40, 1.31